Lowest calculated barriers found (gas phase, electronic energies; products apart; ±0.02 eV)

**COC(N)NC#N**
* COC=N.N=C=N, barrier 1.38 eV; ΔE +0.55 eV
* CO/C=N/C#N.N, barrier 1.77 eV; ΔE +0.28 eV
* COC=N.N#CN, barrier 1.88 eV; ΔE +0.40 eV
* CO.N#C/N=C/N, barrier 1.94 eV; ΔE +0.26 eV
* CO.N#CNC=N, barrier 2.41 eV; ΔE +0.66 eV